Calculated reactions, lowest barriers found (gas phase, electronic energies; relative to separate molecules; products apart, ions in contact; from a machine-learned potential)

Reactant: N/C=C\[SiH](CN)C(=O)F
Product: N/C=C\[SiH](F)CN.[C-]#[O+]
Reaction energy: -121 ± 3 kJ/mol
Barrier: 84 ± 3 kJ/mol

Reactant: N/C=C\[SiH](CN)C(=O)F
Product: NC[Si@@H]1C=CN[C@@]1(O)F
Reaction energy: +24 ± 3 kJ/mol
Barrier: 208 ± 3 kJ/mol

Reactant: N/C=C\[SiH](CN)C(=O)F
Product: N=C/C=[Si](/CN)C(O)F
Reaction energy: +158 ± 3 kJ/mol
Barrier: 222 ± 3 kJ/mol

Reactant: N/C=C\[SiH](CN)C(=O)F
Product: F.N/C=C\[Si](=C=O)CN
Reaction energy: +174 ± 3 kJ/mol
Barrier: 249 ± 3 kJ/mol


Reactant: CC1=C(O)C1F.O=C(Br)C(O)F
Product: C[C@@H]1[C@@H](F)[C@@]1(O)O[C@H](F)C(=O)Br
Reaction energy: -112 ± 4 kJ/mol
Barrier: 200 ± 4 kJ/mol

Reactant: CC1=C(O)C1F.O=C(Br)C(O)F
Product: C[C@@]1(O[C@H](Br)[C@H](O)F)C(=O)[C@@H]1F
Reaction energy: -9 ± 4 kJ/mol
Barrier: 220 ± 4 kJ/mol

Reactant: CC1=C(O)C1F.O=C(Br)C(O)F
Product: C[C@@]1(O[C@H](F)C(=O)Br)[C@@H](O)[C@@H]1F
Reaction energy: -82 ± 4 kJ/mol
Barrier: 243 ± 4 kJ/mol


Reactant: C[Si@@]1(CCF)CC[C@@H](N)N=N1
Product: C[Si](CCF)(CCC=N)N=N
Reaction energy: +52 ± 3 kJ/mol
Barrier: 199 ± 3 kJ/mol

Reactant: C[Si@@]1(CCF)CC[C@@H](N)N=N1
Product: C[Si]1(CCF)CC/[N+](=C\N)[N-]1
Reaction energy: +31 ± 3 kJ/mol
Barrier: 233 ± 3 kJ/mol


Reactant: CC1=C(O)CC(N)C=C1
Product: CC1=CC=C(N)CC1O
Reaction energy: -21 ± 3 kJ/mol
Barrier: 170 ± 3 kJ/mol

Reactant: CC1=C(O)CC(N)C=C1
Product: CC1=CCC(N)C=C1O
Reaction energy: -3 ± 3 kJ/mol
Barrier: 186 ± 3 kJ/mol

Reactant: CC1=C(O)CC(N)C=C1
Product: CC1=CC=CCC1(N)O
Reaction energy: -20 ± 3 kJ/mol
Barrier: 229 ± 3 kJ/mol

Reactant: CC1=C(O)CC(N)C=C1
Product: CC1=C[C@@H]2N[C@@H]2C[C@H]1O
Reaction energy: +67 ± 3 kJ/mol
Barrier: 254 ± 3 kJ/mol

Reactant: CC1=C(O)CC(N)C=C1
Product: C[C@@H]1C=C[C@H](N)CC1=O
Reaction energy: -32 ± 3 kJ/mol
Barrier: 263 ± 3 kJ/mol

Reactant: CC1=C(O)CC(N)C=C1
Product: C[C@@H]1[C@H]2C=C(N)C[C@@]12O
Reaction energy: +51 ± 3 kJ/mol
Barrier: 300 ± 4 kJ/mol

Reactant: CC1=C(O)CC(N)C=C1
Product: C[C@@]12C[C@@H]1[C@H](N)C=C2O
Reaction energy: +49 ± 3 kJ/mol
Barrier: 348 ± 3 kJ/mol


Reactant: C/C(CO)=C1\C=CC=[O+]1
Product: CC(C=[OH+])c1ccco1
Reaction energy: +33 ± 2 kJ/mol
Barrier: 89 ± 2 kJ/mol

Reactant: C/C(CO)=C1\C=CC=[O+]1
Product: C=C(C[OH2+])c1ccco1
Reaction energy: +65 ± 2 kJ/mol
Barrier: 149 ± 2 kJ/mol

Reactant: C/C(CO)=C1\C=CC=[O+]1
Product: C[C@@]1([C@H]2C=CC=[O+]2)CO1
Reaction energy: +109 ± 2 kJ/mol
Barrier: 235 ± 2 kJ/mol

Reactant: C/C(CO)=C1\C=CC=[O+]1
Product: C/C(=C\[OH2+])c1ccco1
Reaction energy: +104 ± 2 kJ/mol
Barrier: 243 ± 2 kJ/mol

Reactant: C/C(CO)=C1\C=CC=[O+]1
Product: C=C=C1C=CC=[O+]1.CO
Reaction energy: +205 ± 2 kJ/mol
Barrier: 526 ± 2 kJ/mol


Reactant: C=C[C@@H]1C[C@@H](S)N1
Product: C=CC(N)CC=S
Reaction energy: -28 ± 2 kJ/mol
Barrier: 125 ± 2 kJ/mol

Reactant: C=C[C@@H]1C[C@@H](S)N1
Product: C=C[C@@H]1C[C@@H]([S-])[NH2+]1
Reaction energy: +71 ± 2 kJ/mol
Barrier: 125 ± 2 kJ/mol

Reactant: C=C[C@@H]1C[C@@H](S)N1
Product: C=CC(C)NC=S
Reaction energy: -90 ± 2 kJ/mol
Barrier: 306 ± 2 kJ/mol


Reactant: C=C=NC1C=CC1
Product: N#CCC1C=CC1
Reaction energy: -129 ± 2 kJ/mol
Barrier: 108 ± 2 kJ/mol

Reactant: C=C=NC1C=CC1
Product: C=C=N/C=C/C=C
Reaction energy: -57 ± 2 kJ/mol
Barrier: 122 ± 2 kJ/mol

Reactant: C=C=NC1C=CC1
Product: C1=CC=C1.CC#N
Reaction energy: +118 ± 2 kJ/mol
Barrier: 229 ± 2 kJ/mol

Reactant: C=C=NC1C=CC1
Product: C#C/N=C/CC=C
Reaction energy: +8 ± 2 kJ/mol
Barrier: 315 ± 2 kJ/mol


Reactant: CC(=S)SSN.O=C=NC(=O)S
Product: CC1(SSN)OC(S)=NC(=O)S1
Reaction energy: -24 ± 4 kJ/mol
Barrier: 80 ± 4 kJ/mol

Reactant: CC(=S)SSN.O=C=NC(=O)S
Product: CC1(SSN)SOC(S)=NC1=O
Reaction energy: +20 ± 4 kJ/mol
Barrier: 190 ± 4 kJ/mol


Reactant: CNC=C=CBr.NC(CO)NS
Product: CN/C=C(\[CH-]Br)[NH2+]C(CO)NS
Reaction energy: +58 ± 4 kJ/mol
Barrier: 149 ± 4 kJ/mol